Isomers by computed energy, kcal/mol (electronic energies, gas phase; best shapes found; ±0.6 kcal/mol)

| isomer | energy |
|---|---|
| C=CC(=C)C(=O)F | 0 |
| C=C1C=CC1(O)F | 30 |
| C=C=C/C=C(\O)F | 32 |
| C=C1C[C@H]2O[C@@]12F | 50 |
| OC1=CC=C1CF | 69 |

---

| isomer | energy |
|---|---|
| CB1O[C@]2(C)[C@H]1C[C@H]2C | 0 |
| CC1C2CC3[O+]1[B-]3(C)C2 | 10 |
| C=C1B(C)[C@H](O)C[C@H]1C | 21 |
| CC1CC2[O+]3[B-]2(C)C13C | 25 |

---

| isomer | energy |
|---|---|
| C[C@@H]1CO[C@H]2CS[C@@]12C | 0 |
| C/C(=C\CS)C(C)C=O | 5 |
| C=C1[C@H](C)CO[C@H]1CS | 6 |
| C/C(=C/CS)C(C)C=O | 6 |
| C=C(C)C(=C)C(O)CS | 12 |
| C=C(/C=C/S)C(C)CO | 14 |

---

| isomer | energy |
|---|---|
| C[C@H]1CCN=C1[C@@](C)(Cl)Br | 0 |
| C=N/C(CC(C)Br)=C(/C)Cl | 18 |
| C=N/C(=C(/C)Br)C(C)CCl | 21 |
| C=CC/C(=N\C)C(C)(Cl)Br | 24 |
| C=N[C@]1([C@@](C)(Cl)Br)C[C@@H]1C | 30 |
| C=CC/C(=N/C)C(C)(Cl)Br | 31 |
| [CH]N[C@]1([C@@](C)(Cl)Br)C[C@@H]1C | 66 |